Calculated relative energies of isomers, kcal/mol (gas phase, electronic energies; best shapes found; from a machine-learned potential, ±0.7 kcal/mol)

CCSC(=O)C(=O)C(N)=O  0.0
CCOC(=S)C(=O)C(N)=O  9.6
CCSC(=O)C(=O)C(=N)O  12.7
CCSC1(O)OC(=N)C1=O  34.2
CCSC(=O)C1(O)NC1=O  35.1
CCSC(=O)C1(O)OC1=N  37.2

---

CC[NH+](C)CC(C)C  0.0
CC[N+](C)(C)C(C)C  3.7
CCC[N+](C)(C)CC  3.8